Calculated reactions, lowest barriers found (gas phase, electronic energies; reactants and products apart; closed-shell steps only; machine-learned potential)

# CSC(C)(F)SC

| product | reaction energy (kJ/mol) | barrier (kJ/mol) |
|---|---|---|
| C=C(SC)SC.F | 56 ± 2 | 189 ± 2 |
| CS[S+](C)[C-](C)F | 184 ± 2 | 297 ± 9 |
| CSC(CF)SC | 20 ± 2 | 331 ± 2 |

# CC(C)CCC/C=C\O

| product | reaction energy (kJ/mol) | barrier (kJ/mol) |
|---|---|---|
| C=CC(C)C.C=CCO | 121 ± 2 | 273 ± 2 |
| CC(C)CCCCC=O | -33 ± 2 | 275 ± 2 |

# C[C@H]1ON=C2[C@@H](N)C[C@@H]21

| product | reaction energy (kJ/mol) | barrier (kJ/mol) |
|---|---|---|
| C[C@@H](O)[C@H](C#N)C[C]N | -99 ± 3 | 172 ± 3 |
| C[C@H](C=O)C[C@H](N)C#N | -236 ± 3 | 188 ± 9 |
| C=C[C@H]1C[C@H](N)/C1=N/O | 6 ± 3 | 286 ± 3 |
| [C-]#[N+]O[C@H](C)[C@H]1C[C@@H]1N | 118 ± 3 | 314 ± 3 |
| C[C@H]1ONC2=C(N)C[C@@H]21 | 50 ± 3 | 349 ± 9 |

# CC1=CCC12CN2

| product | reaction energy (kJ/mol) | barrier (kJ/mol) |
|---|---|---|
| C=C/C(C)=C1\CN1 | -7 ± 2 | 166 ± 2 |
| C=C/C(C)=C1/CN1 | -6 ± 2 | 195 ± 2 |
| CC1=CCCC1=N | -206 ± 2 | 261 ± 9 |
| CC1=CC=C1CN | 95 ± 2 | 282 ± 2 |
| C/C=C(/C)C1=NC1 | -33 ± 2 | 358 ± 2 |
| C/C=C/CC1=NC1 | -9 ± 2 | 372 ± 2 |

# C#C[C@H]1CSC(=C)[C@H]2P[C@@H]12

| product | reaction energy (kJ/mol) | barrier (kJ/mol) |
|---|---|---|
| C#CC1=CPC=C(C)SC1 | -13 ± 3 | 201 ± 3 |
| C#CC1C=[PH]=CC(=C)SC1 | 149 ± 3 | 243 ± 9 |
| C#CC1CP=CC(=C)SC1 | 18 ± 3 | 318 ± 3 |
| C#C[C@@H](C=S)[C@@H]1P[C@@H]1C=C | 93 ± 3 | 377 ± 9 |

# CN(C=S)SS.CN1SC1CCl

| product | reaction energy (kJ/mol) | barrier (kJ/mol) |
|---|---|---|
| CN(SS)[C@H](S)CN1S[C@H]1CCl | -30 ± 4 | 296 ± 4 |

# OCC(O)C[BH2-][NH+]1CSCCO1

| product | reaction energy (kJ/mol) | barrier (kJ/mol) |
|---|---|---|
| OCCSCNBCC(O)CO | -243 ± 4 | 170 ± 4 |

# CC1NO/C(=N\O)CS1

| product | reaction energy (kJ/mol) | barrier (kJ/mol) |
|---|---|---|
| CC1(N)O/C(=N\O)CS1 | -184 ± 3 | 239 ± 3 |
| CC1NOC(NO)=CS1 | 42 ± 3 | 274 ± 3 |
| O/N=C(\O)CSC1CN1 | -70 ± 3 | 274 ± 3 |
| C=C(N=O)ONC(C)S | 134 ± 3 | 296 ± 9 |
| C[C@H]1SC[C@]2(NO)ON12 | 27 ± 3 | 334 ± 3 |